Isomers by computed energy, eV (gas phase, no zero-point energy; best shapes found; from a machine-learned potential, ±0.02 eV)

N[SiH]1CCCO1 < C=C[SiH](N)OC < CO[Si@H]1N[C@H]1C
0.00, 0.80, 2.08

---

CC1=CCNCO1 < CC#CCNCO < CC1=[C-]C[NH+]1CO
0.00, 1.31, 3.75

---

C=C(Cl)C(O)NC < CN1[C@H](O)[C@@]1(C)Cl < CN[C@H]1C[C@@]1(O)Cl
0.00, 0.36, 0.54

---

CC[C@H]1CP2[C@@H](C)[C@H]1C[C@H]2[SiH3] < C=C[C@H]1C[C@@H]([SiH3])PC[C@@H]1CC < C=C=CCC([SiH3])PCCCC
0.00, 0.83, 2.30

---

CSC1(O)CCC=C1C < C=C(C)[C@]1(C)S[C@]1(C)O < C=C=C(C)C(C)(O)SC
0.00, 0.39, 1.24

---

C[C@H]1CN=C2OCC[C@]21O < C=C(C)C1(O)CCOC1=N < C=C(C)C(=O)C(=N)OCC < C=C(C)C(O)(C=N)CC=O < CC(C)=C(O)CCOC#N < C=C(C)C1([O-])CCOC1=[NH2+]
0.00, 0.15, 0.38, 0.69, 0.85, 1.43

---

FC#CC1=COC=CO1 < FC1=C=C=CO/C=C\O1 < FC1=C=C2O[C@H]1[C@H]1O[C@@H]21
0.00, 0.45, 2.53

---

CC1=CCCN1C < CC#CCCNC < CC1=[N+](C)[CH-]CC1 < CC1=C[CH-]C[NH+]1C < C=C1[CH-]CC[NH+]1C
0.00, 1.21, 1.37, 2.20, 2.39

---

C/C=C(\C#N)C(C)O < C=CC(=C=N)C(C)O < C=C[C@]1(C=N)C[C@H]1O < C=C[C@]1([C@@H](C)O)C=N1
0.00, 1.16, 1.25, 1.94

---

CC(N)CNC=O < C[C@H](N)[C@@H](N)C=O < C[C@H](N)[C@H]1N[C@H]1O
0.00, 0.60, 1.42